[3+2] cycloaddition, calculated barrier and reaction energy (gas phase, electronic energies; relative to separate molecules; from a machine-learned potential)

barrier, reaction energy in kcal/mol
C=C.C=[N+](C)[O-] | CN1CCCO1 | 12.7 ± 0.5 | -31.8 ± 0.4
C#[N+][O-].C=CC(F)F | FC(F)C1C=NOC1 | 11.9 ± 0.6 | -45.1 ± 0.6
C=Cc1ccc(C)cc1.O=[O+][O-] | Cc1ccc(C2COOO2)cc1 | 2.2 ± 0.5 | -54.1 ± 0.5
C#[N+][O-].C=CCCO | OCCC1CC=NO1 | 13.0 ± 0.6 | -47.0 ± 0.6
C#[N+][O-].C=CC#CC | C=Cc1cnoc1C | 15.6 ± 0.6 | -79.4 ± 0.6
C=CC(=C)C.C=[N+](C)[O-] | C=C(C)C1CON(C)C1 | 14.5 ± 0.6 | -25.6 ± 0.7
C=C.O=[O+][O-] | C1COOO1 | 4.1 ± 0.2 | -55.5 ± 0.3
C=Cc1cccs1.C=[N+]=[N-] | c1csc(C2CCN=N2)c1 | 13.9 ± 0.7 | -33.8 ± 0.7
C=CC1CO1.C=[O+][O-] | C1OOCC1C1CO1 | -1.6 ± 0.3 | -64.2 ± 0.3
C#[N+][O-].C=CC(N)=O | NC(=O)C1CC=NO1 | 8.9 ± 0.6 | -48.2 ± 0.6
C=CNC(C)=O.O=[N+]([O-])O | CC(=O)NC1CON(O)O1 | 30.1 ± 0.7 | -9.6 ± 0.7
C#CC=C.CN=[N+]=[N-] | C=Cc1cnnn1C | 19.1 ± 0.6 | -69.7 ± 0.6
C#[N+][O-].C=C[SiH3] | [SiH3]C1C=NOC1 | 10.9 ± 0.5 | -43.8 ± 0.4
C=Cc1ccc(C)cc1.O=[O+][O-] | C=CC1=C[C@@H]2OOO[C@]2(C)C=C1 | 9.3 ± 0.5 | -26.0 ± 0.5
C=CCC=C.C=[N+]=[N-] | C=CCC1CN=NC1 | 16.2 ± 0.6 | -37.6 ± 0.6
C=C[Si](C)(C)C.C=[N+](C)[O-] | CN1CCC([Si](C)(C)C)O1 | 12.1 ± 0.7 | -28.5 ± 0.7
C#[N+][O-].C=Cc1ccc(C#N)cc1 | C=Cc1ccc(-c2ncno2)cc1 | 14.6 ± 0.9 | -55.3 ± 0.9
C=Cc1ccncc1.C=[N+](C)[O-] | CN1CCC(c2ccncc2)O1 | 10.1 ± 0.8 | -30.1 ± 0.8
C=CC#CC.CN=[N+]=[N-] | C=Cc1c(C)nnn1C | 20.2 ± 0.6 | -69.2 ± 0.6
C#[N+][O-].C=CC(N)=O | NC(=O)C1C=NOC1 | 11.2 ± 0.6 | -43.8 ± 0.6
C#[N+][O-].C=CCOC | COCC1C=NOC1 | 11.4 ± 0.6 | -45.9 ± 0.6
C=CCC.C=[N+](C)[O-] | CCC1CON(C)C1 | 14.2 ± 0.6 | -30.9 ± 0.6
C=CS.O=[O+][O-] | SC1COOO1 | 2.7 ± 0.4 | -54.8 ± 0.4
C=CCN.O=[O+][O-] | NCC1COOO1 | 2.9 ± 0.5 | -57.9 ± 0.5
C=Cc1cccs1.O=[O+][O-] | c1csc(C2COOO2)c1 | 2.2 ± 0.7 | -52.1 ± 0.7